Computed activation energies (gas phase, no zero-point energy; relative to separate molecules; closed-shell steps only; machine-learned potential)

Start: C=C[C@H](C(N)=C=NC)[C@@H](N)O
* C=CC(C=O)C(N)=C=NC.N, activation energy 186 ± 3 kJ/mol  (loss of ammonia)
Start: F[C@]12C[C@H]1CC(=S)C2=S
* FC1=C(S)C(=S)C=CC1, activation energy 242 ± 3 kJ/mol
* C=C1C(=S)C(=S)CC1F, activation energy 259 ± 9 kJ/mol
Start: CC1C2=C1[O+]([BH-]1CC1=C=C=O)C2
* CC1C2=C1C(=C=C=O)CBOC2, activation energy 32 ± 4 kJ/mol
Start: O[C@]1(F)OC[C@@H]1F
* O=C(F)C(F)CO, activation energy 172 ± 2 kJ/mol
* C=CF.O=C(O)F, activation energy 282 ± 2 kJ/mol  (retro-[2+2] cycloaddition)
Start: C[C@H](O)C#C[C@@H](F)ON
* CC(O)C=C=CF.N=O, activation energy 228 ± 3 kJ/mol
* C=CC#CC(F)ON.O, activation energy 310 ± 3 kJ/mol  (loss of water)
* CC=C=C=C(F)ON.O, activation energy 322 ± 3 kJ/mol  (loss of water)
* C[C@@H]1O/C1=C/[C@@H](F)ON, activation energy 342 ± 3 kJ/mol
Start: OCC1(SCF)CCC1
* FCS.OCC1=CCC1, activation energy 302 ± 3 kJ/mol
* C=S.OCC1(F)CCC1, activation energy 338 ± 3 kJ/mol
* C=O.FCSC1CCC1, activation energy 394 ± 3 kJ/mol  (loss of formaldehyde)
Start: CC1(SC#N)CC=C1F
* CC1=C(F)C(N=C=S)C1, activation energy 115 ± 3 kJ/mol  ([3,3] sigmatropic shift)
* C=C/C(F)=C(/C)SC#N, activation energy 154 ± 3 kJ/mol  (ring opening)
* C=C1CC=C1F.N=C=S, activation energy 190 ± 3 kJ/mol
* CC1=CC=C1F.N=C=S, activation energy 274 ± 3 kJ/mol
Start: C=NC(=S)Cl.CNC/C=C\Cl
* CNC[C@H]1SC(Cl)=NC[C@H]1Cl, activation energy 59 ± 3 kJ/mol  ([4+2] cycloaddition)
* CNC/C(=C\Cl)C/N=C(\S)Cl, activation energy 92 ± 3 kJ/mol  (addition)
* CNC/C=C(\Cl)C/N=C(\S)Cl, activation energy 96 ± 3 kJ/mol  (addition)
* CNC[C@H](Cl)[C@@H](Cl)CN=C=S, activation energy 135 ± 3 kJ/mol
Start: CC[C@]1(C)CO[C@H]1C
* C=CC(C)(CC)CO, activation energy 268 ± 1 kJ/mol
* C/C=C(\C)CC.C=O, activation energy 273 ± 1 kJ/mol  (retro-[2+2] cycloaddition)
Start: CS(=O)C1CCC(=O)N1
* CSO.O=C1CCC=N1, activation energy 108 ± 3 kJ/mol
* C[S+](O)[C-]1CCC(=O)N1, activation energy 199 ± 3 kJ/mol  ([1,3] hydrogen shift)
* [CH2-][S+](O)C1CCC(=O)N1, activation energy 219 ± 3 kJ/mol  ([1,3] hydrogen shift)
* CS(=O)/C=C\CC(N)=O, activation energy 406 ± 3 kJ/mol
Start: COC(O)(C#CC=S)CN
* CO.NCC(=O)C#CC=S, activation energy 191 ± 3 kJ/mol  (loss of methanol)
* C=O.NCC(O)=C=CC=S, activation energy 198 ± 3 kJ/mol  (loss of formaldehyde)
* C#CC=S.COC(=O)CN, activation energy 226 ± 3 kJ/mol
* COC1(CN)OC1=C=CS, activation energy 242 ± 3 kJ/mol
Start: O=NC1NS1
* O=N/C=[NH+]/[S-], activation energy 112 ± 9 kJ/mol  (ring opening)
* O=N/C=[NH+]\[S-], activation energy 114 ± 8 kJ/mol  (ring opening)
* [O-]NC1N=[S+]1, activation energy 150 ± 2 kJ/mol  ([1,3] hydrogen shift)
* N=CSN=O, activation energy 152 ± 9 kJ/mol
* N=[S+]/C=N\[O-], activation energy 165 ± 8 kJ/mol  (ring opening)